Lowest calculated barriers found (gas phase, electronic energies; reactants and products apart; closed-shell steps only)

Reactant: NCN(/C=C/O)C(O)NO
Product: NC/N=C/CO.O=CNO
Barrier: 37.6 ± 0.7 kcal/mol
Reaction energy: -1.7 ± 0.7 kcal/mol

Reactant: NCN(/C=C/O)C(O)NO
Product: NCN/C=C/O.O=CNO
Barrier: 40.5 ± 0.8 kcal/mol
Reaction energy: 5.7 ± 0.7 kcal/mol

Reactant: NCN(/C=C/O)C(O)NO
Product: NCN(/C=C/O)/C=N/O.O
Barrier: 42.9 ± 0.7 kcal/mol
Reaction energy: 1.5 ± 0.7 kcal/mol

Reactant: NCN(/C=C/O)C(O)NO
Product: NC/N=C\CO.O/C=N\O
Barrier: 47.6 ± 0.7 kcal/mol
Reaction energy: 6.1 ± 0.7 kcal/mol

Reactant: NCN(/C=C/O)C(O)NO
Product: NCN(C=O)/C=C/O.NO
Barrier: 60.6 ± 0.7 kcal/mol
Reaction energy: 0.8 ± 0.7 kcal/mol

Reactant: NCN(/C=C/O)C(O)NO
Product: N=C(O)N(/C=C/O)CN.O
Barrier: 68.0 ± 0.7 kcal/mol
Reaction energy: -40.8 ± 0.7 kcal/mol

Reactant: CSNSC(N)=C=O
Product: CSN=S.NC#CO
Barrier: 55.9 ± 0.6 kcal/mol
Reaction energy: 59.3 ± 0.6 kcal/mol

Reactant: CSNSC(N)=C=O
Product: C=S.NSC(N)=C=O
Barrier: 62.2 ± 0.6 kcal/mol
Reaction energy: 17.8 ± 0.6 kcal/mol

Reactant: CSNSC(N)=C=O
Product: CSNSC(=N)C=O
Barrier: 79.5 ± 0.6 kcal/mol
Reaction energy: -8.5 ± 0.6 kcal/mol

Reactant: CC(F)ON.CC1(C=O)CC1
Product: CC(O)F.NCC1(C=O)CC1
Barrier: 65.0 ± 2.1 kcal/mol
Reaction energy: -35.3 ± 0.8 kcal/mol

Reactant: CC(=O)C(N)(O)OC=O
Product: CC(=O)C(N)=O.O=CO
Barrier: 8.5 ± 0.7 kcal/mol
Reaction energy: -5.2 ± 0.6 kcal/mol

Reactant: CC(=O)C(N)(O)OC=O
Product: CC(=O)C(=O)O.NC=O
Barrier: 34.2 ± 0.6 kcal/mol
Reaction energy: -1.9 ± 0.7 kcal/mol

Reactant: CC(=O)C(N)(O)OC=O
Product: C/C(O)=C(/N)O.O=C=O
Barrier: 49.4 ± 0.6 kcal/mol
Reaction energy: -0.7 ± 0.6 kcal/mol